Lowest calculated barriers found (gas phase, electronic energies; reactants and products apart)

reaction, barrier, reaction energy (kcal/mol)
C=CC(=C)OC.CS(=O)(=O)[SiH2]Cl>>C=C[C@@H](C[Si@H](Cl)S(C)(=O)=O)OC  26 ± 1  -29 ± 1
C=CC(=C)OC.CS(=O)(=O)[SiH2]Cl>>C=CC(C)(OC)OS(C)(=O)=[SiH]Cl  28 ± 1  13 ± 1
C=CC(=C)OC.CS(=O)(=O)[SiH2]Cl>>C.C=CC(=C)O[SiH](Cl)S(C)(=O)=O  51 ± 1  -46 ± 1
C=CC(=C)OC.CS(=O)(=O)[SiH2]Cl>>C=C(OC)C(C)OS(=C)(=O)[SiH2]Cl  58 ± 1  28 ± 1
C=CC(=C)OC.CS(=O)(=O)[SiH2]Cl>>CO/C(=C/CO[SiH2]Cl)CS(C)=O  63 ± 1  -38 ± 1
C=CC(=C)OC.CS(=O)(=O)[SiH2]Cl>>C=C(CCOS(=C)(=O)[SiH2]Cl)OC  63 ± 1  32 ± 1
C#CC[SiH2]Cl.C=CC(=C)OC>>COC1=CCC(C[SiH2]Cl)=CC1  30 ± 1  -57 ± 1
C#CC[SiH2]Cl.C=CC(=C)OC>>C#CC[SiH](Cl)C/C(=C\C)OC  33 ± 1  -32 ± 1
C#CC[SiH2]Cl.C=CC(=C)OC>>C#CC(C/C(=C\C)OC)[SiH2]Cl  46 ± 2  -20 ± 1
C#CC[SiH2]Cl.C=CC(=C)OC>>C#CC[SiH](Cl)C/C=C(/C)OC  49 ± 1  -32 ± 1
C#CC[SiH2]Cl.C=CC(=C)OC>>C#CC[SiH](Cl)OC.C=CC=C  59 ± 1  -36 ± 1
C#CC[SiH2]Cl.C=CC(=C)OC>>C=CC(C)(C#CC[SiH2]Cl)OC  61 ± 1  -18 ± 1
C=CC(=C)OC.[SiH3]Cl>>C/C=C(\C[SiH2]Cl)OC  29 ± 1  -32 ± 1
C=CC(=C)OC.[SiH3]Cl>>CO/C(C)=C/C[SiH2]Cl  33 ± 1  -32 ± 1
C=CC(=C)OC.[SiH3]Cl>>C=CC(Cl)(C[SiH3])OC  33 ± 1  10 ± 1
C=CC(=C)OC.[SiH3]Cl>>C=C(OC)C(C)[SiH2]Cl  42 ± 1  -31 ± 1
C=CC(=C)OC.[SiH3]Cl>>C=CC(C[SiH2]Cl)OC  45 ± 1  -26 ± 1
C=CC(=C)OC.[SiH3]Cl>>C/C=C(/C[SiH2]Cl)OC  47 ± 1  -29 ± 1
C=CC(=C)OC.[SiH3]Cl>>CO/C(C)=C\C[SiH2]Cl  49 ± 1  -31 ± 1
C=CC(=C)OC.[SiH3]Cl>>C=CC(C)(OC)[SiH2]Cl  54 ± 1  -20 ± 1
C=CC(=C)OC.O=C(O)[SiH2]Cl>>C=CC(C)(OC)OC(=O)[SiH2]Cl  20 ± 1  -12 ± 1
C=CC(=C)OC.O=C(O)[SiH2]Cl>>C/C=C(\C[SiH](Cl)C(=O)O)OC  25 ± 1  -34 ± 1
C=CC(=C)OC.O=C(O)[SiH2]Cl>>COC1=CCOC(O)([SiH2]Cl)C1  30 ± 1  -7 ± 1
C=CC(=C)OC.O=C(O)[SiH2]Cl>>COC1=CCC(O)([SiH2]Cl)OC1  36 ± 1  -8 ± 1
C=CC(=C)OC.O=C(O)[SiH2]Cl>>C=C(OC)C(C)OC(=O)[SiH2]Cl  36 ± 1  -15 ± 1
C=CC(=C)OC.N#CC[SiH2]Cl>>CO/C(C)=C/C[SiH](Cl)CC#N  32 ± 1  -35 ± 1
C=CC(=C)OC.N#CC[SiH2]Cl>>CO/C(C)=C\C[SiH](Cl)CC#N  44 ± 1  -34 ± 1
C=CC(=C)OC.N#CC[SiH2]Cl>>C/C=C(/C[SiH](Cl)CC#N)OC  47 ± 1  -31 ± 1
C=CC(=C)OC.N#CC[SiH2]Cl>>C=CC(CN=C=C[SiH2]Cl)OC  54 ± 1  8 ± 1
C=CC(=C)OC.N#CC[SiH2]Cl>>C.C=CC(=C)O[SiH](Cl)CC#N  63 ± 1  -48 ± 1
C=CC(=C)OC.CS(=O)[SiH2]Cl>>C=C(OC)C(COSC)[SiH2]Cl  11 ± 1  -21 ± 1
C=CC(=C)OC.CS(=O)[SiH2]Cl>>C/C=C(\C[SiH](Cl)S(C)=O)OC  21 ± 1  -34 ± 1
C=CC(=C)OC.CS(=O)[SiH2]Cl>>CO/C(C)=C/C[SiH](Cl)S(C)=O  24 ± 1  -31 ± 1
C=CC(=C)OC.Cl[SiH2]Cc1ccccc1>>C=C(OC)[C@@H]1C[C@]2(C[SiH2]Cl)C=C[C@H]1C=C2  38 ± 1  7 ± 1
C=CC(=C)OC.Cl[SiH2]Cc1ccccc1>>C=C[C@@]1(OC)C[C@H]2C=C[C@]1(C[SiH2]Cl)C=C2  46 ± 1  13 ± 1
C=CN(C)C.CS(=O)[SiH2]Cl>>C=S.CC(O[SiH2]Cl)N(C)C  37 ± 1  -39 ± 1
C=CN(C)C.CS(=O)[SiH2]Cl>>CC(N(C)C)[SiH](Cl)S(C)=O  54 ± 1  -26 ± 1
C=CN(C)C.CS(=O)[SiH2]Cl>>CN(C)CCO[S+](C)[SiH-]Cl  57 ± 1  6 ± 1
C=CN(C)C.F[SiH2]Cl>>CN(C)C(Cl)C[SiH2]F  18 ± 1  4 ± 1
C=CN(C)C.F[SiH2]Cl>>CN(C)C(F)C[SiH2]Cl  29 ± 1  17 ± 1
C=CN(C)C.F[SiH2]Cl>>C[C@@H](N(C)C)[Si@H](F)Cl  56 ± 1  -25 ± 1
C=CN(C)C.F[SiH2]Cl>>C=CN(C)C[SiH2]F.Cl  69 ± 1  28 ± 1
C=CN(C)C.[SiH3]Cl>>C[CH-][N+](C)(C)[SiH2]Cl  38 ± 1  28 ± 1
C=CN(C)C.[SiH3]Cl>>C=C.CN(C)[SiH2]Cl  43 ± 1  -22 ± 1
C=CN(C)C.[SiH3]Cl>>C=CCl.CN(C)[SiH3]  57 ± 1  20 ± 1
C=CN(C)C.[SiH3]Cl>>C=CN(C)C[SiH2]Cl.[H][H]  74 ± 1  7 ± 1
C=CN(C)C.[SiH3]Cl>>C.C=CN(C)[SiH2]Cl  82 ± 1  -31 ± 1
C=CN(C)C.[SiH3][SiH2]Cl>>CN(C)CC[SiH]([SiH3])Cl  33 ± 1  -31 ± 1
C=CN(C)C.CC(=O)O[SiH2]Cl>>C=C(O[SiH2]Cl)OC(C)N(C)C  32 ± 1  7 ± 1
C=CN(C)C.CC(=O)O[SiH2]Cl>>C=C(OCCN(C)C)O[SiH2]Cl  58 ± 1  15 ± 1